[R]C(C)CN: calculated barriers for 5 substituents R (gas phase, electronic energies; closed-shell steps only; lowest routes found; ±0.5 kcal/mol)

R = methoxy: COC(C)CN → CCC(N)OC

barrier, kcal/mol
COC(C)CN → CCC(N)OC: 116.7
COCC(C)CN → CCC(N)COC: 119.9
CC(CN)C(F)F → CCC(N)C(F)F: 122.6
CC(CN)CCO → CCC(N)CCO: 124.4
CC(CN)OC(F)(F)F → CCC(N)OC(F)(F)F: 125.8